Calculated relative energies of isomers, kcal/mol (gas phase, electronic energies; best shapes found; from a machine-learned potential, ±0.4 kcal/mol)

C=CCCC#N < C=C1C=NCC1 < [C-]#[N+]CCC=C < C=CCC#[N+][CH2-]
0.0, 2.5, 22.7, 53.1